Calculated barriers for different R in [R]C=C=O with hydrogen fluoride (addition) (gas phase, no zero-point energy; relative to separate molecules; lowest routes found; ±2 kJ/mol)

R = trimethylsilyl: C[Si](C)(C)C=C=O.F → C[Si](C)(C)CC(=O)F

| R | barrier relative to R = H (kJ/mol) | reaction energy (kJ/mol) |
|---|---|---|
| hydroxy | -28 | -181 |
| trifluoromethoxy | -23 | -173 |
| methoxy | -21 | -169 |
| fluoro | -18 | -178 |
| phenoxy | -17 | -161 |
| trimethylsilyl | -8 | -105 |
| chloro | -4 | -146 |
| cyclobutyl | -1 | -134 |
| fluoromethyl | -1 | -129 |
| H | 0 | -133 |
| oxiranyl | 0 | -131 |
| 4-methoxyphenyl | +6 | -120 |
| difluoromethyl | +7 | -130 |
| 4-methylphenyl | +7 | -118 |
| 4-chlorophenyl | +9 | -117 |
| 2-furyl | +10 | -120 |
| isopropenyl | +12 | -116 |
| vinyl | +13 | -116 |
| 4-cyanophenyl | +15 | -113 |
| dihydroxyboryl | +16 | -88 |
| carboxy | +22 | -97 |
(R = H: 126 kJ/mol)